Computed reactant, transition state and product (gas phase, electronic energies; from a machine-learned potential, ±0.03 eV)

O=C(O)CCC=S → CCC=S.O=C=O (loss of carbon dioxide)

Start (Å)
C 1.64 -1.20 0.04
C 0.30 -0.68 0.44
S 1.90 -2.39 -1.02
C 0.06 0.69 -0.21
C -1.27 1.25 0.26
O -1.40 1.90 1.26
O -2.35 0.93 -0.49
H 2.49 -0.68 0.49
H -0.47 -1.39 0.13
H 0.26 -0.56 1.52
H 0.09 0.59 -1.30
H 0.83 1.39 0.09
H -2.08 0.42 -1.26

Saddle point (Å), 3.15 eV above the start
C 1.44 -1.47 -0.19
C 0.04 -0.97 0.01
S 1.97 -2.25 -1.50
C 0.08 0.58 -0.02
C -1.32 1.87 0.23
O -0.94 2.98 0.15
O -2.33 1.15 0.43
H 2.12 -1.25 0.63
H -0.60 -1.36 -0.78
H -0.33 -1.32 0.97
H 0.42 0.93 -0.99
H 0.74 0.96 0.76
H -1.29 0.45 0.23

Product (Å), -0.54 eV from the start
C 1.75 -1.67 -0.32
C 0.31 -1.35 -0.09
S 2.34 -2.53 -1.56
C 0.09 0.16 0.02
C -2.24 2.98 0.45
O -1.48 3.84 0.29
O -3.00 2.12 0.61
H 2.44 -1.28 0.43
H -0.29 -1.78 -0.88
H 0.01 -1.82 0.85
H 0.36 0.66 -0.91
H 0.69 0.59 0.82
H -0.96 0.37 0.23

Bond lengths, start to saddle to product (Å; atoms in order): C4–C5 1.51, 1.92, 3.68; O7–H13 0.96, 1.27, 2.72; C4–H13 2.39, 1.40, 1.09


C=C1[C@H](C)C[C@H](F)N(C)[C@H]1O → C=C(C=O)[C@H](C)C[C@H](F)NC

Start (Å)
C -1.83 1.32 0.85
C -0.74 0.57 0.67
C -0.72 -0.93 0.84
C -0.00 -1.35 2.12
C -0.11 -1.58 -0.41
C 1.13 -0.88 -0.94
F 2.20 -1.17 -0.09
N 1.02 0.55 -1.04
C 0.17 0.94 -2.16
C 0.59 1.13 0.25
O 0.54 2.52 0.16
H -1.78 2.40 0.73
H -2.77 0.87 1.12
H -1.76 -1.27 0.91
H -0.48 -0.89 2.99
H 1.05 -1.07 2.11
H -0.05 -2.43 2.24
H 0.12 -2.63 -0.23
H -0.85 -1.56 -1.22
H 1.40 -1.27 -1.92
H 0.13 2.02 -2.21
H -0.85 0.57 -2.09
H 0.62 0.56 -3.08
H 1.35 0.82 0.97
H 1.42 2.81 -0.11

Saddle point (Å), 2.14 eV above the start
C -1.87 1.37 0.90
C -0.77 0.63 0.71
C -0.71 -0.89 0.77
C -0.12 -1.36 2.10
C 0.04 -1.51 -0.44
C 1.27 -0.76 -0.95
F 2.35 -0.96 -0.13
N 0.98 0.67 -0.98
C 0.01 1.00 -2.04
C 0.57 1.21 0.41
O 0.85 2.50 0.17
H -1.79 2.45 0.87
H -2.83 0.91 1.11
H -1.74 -1.26 0.72
H -0.67 -0.94 2.93
H 0.93 -1.07 2.20
H -0.17 -2.45 2.16
H 0.36 -2.52 -0.19
H -0.64 -1.60 -1.28
H 1.56 -1.11 -1.95
H -0.22 2.06 -1.93
H -0.91 0.43 -1.94
H 0.46 0.82 -3.00
H 1.30 0.72 1.08
H 1.57 1.72 -0.81

Product (Å), 0.42 eV from the start
C -2.25 1.04 0.71
C -0.98 0.63 0.88
C -0.63 -0.85 0.92
C 0.40 -1.19 2.00
C -0.27 -1.41 -0.46
C 1.05 -0.98 -1.07
F 2.10 -1.54 -0.36
N 1.26 0.44 -1.04
C 0.47 1.16 -2.03
C 0.06 1.68 1.05
O -0.10 2.84 0.73
H -2.47 2.09 0.67
H -3.06 0.33 0.61
H -1.56 -1.36 1.19
H 0.05 -0.86 2.98
H 1.37 -0.74 1.81
H 0.55 -2.27 2.04
H -0.24 -2.50 -0.41
H -1.06 -1.15 -1.17
H 1.13 -1.39 -2.09
H 0.77 2.20 -2.04
H -0.58 1.13 -1.76
H 0.58 0.75 -3.05
H 0.99 1.37 1.55
H 2.24 0.61 -1.20

Bond lengths, start to saddle to product (Å; atoms in order): N8–C10 1.47, 1.55, 2.71; O11–H25 0.96, 1.44, 3.77; N8–H25 2.48, 1.22, 1.01